Calculated reaction energies (electronic energies, gas phase; products apart; closed-shell steps only; machine-learned potential, ±0.02 eV)

C[C@H]1C[C@]1(Cl)C#CC#N
* C=CCC(Cl)=C=CC#N, ΔE -0.20 eV
* C/C=C\C(Cl)C#CC#N, ΔE -0.16 eV
* CC1C=C1C#CC#N.Cl, ΔE 1.63 eV
* C=CC(C)(Cl)C#CC#N, ΔE -0.23 eV
* C[C@H]1[C@H]2C(=C=C=N)[C@@]12Cl, ΔE 1.95 eV
* C[C@]12C[C@]1(Cl)C2=C=C=N, ΔE 1.85 eV

C[Si@H]1CBC[C@H](N)O1
* C[SiH]1C[BH2-]CC(=[NH2+])O1, ΔE 0.37 eV
* C[C@@H]1[NH2+][BH-]=C[Si@H](C)O1, ΔE 0.23 eV

O=C(CF)C1CC1=O
* O=C=C/C=C(\O)CF, ΔE -0.56 eV
* O=C=CCC(=O)CF, ΔE -0.73 eV
* C=CC(=O)CF.[C-]#[O+], ΔE -0.72 eV
* O=C/C=C\C(=O)CF, ΔE -0.67 eV
* O=C1CC1/C(O)=C\F, ΔE 0.65 eV

[BH3-][SH+]CC(F)F
* BSCC(F)F.[H][H], ΔE -0.07 eV
* F.[BH3-][S+]1CC1F, ΔE 0.81 eV
* F.[BH3-][SH+]/C=C\F, ΔE 1.02 eV
* F.[BH3-][SH+]/C=C/F, ΔE 1.00 eV
* [BH3-][SH+]C(F)CF, ΔE 0.45 eV